Ring closure (ring of 6), calculated (gas phase, electronic energies; closed-shell steps only)

(reaction energy, barrier; kcal/mol)
- N=C([O-])Cc1ccncc1 → O=C1CC2=CC([N-]C=C2)N1: +61 ± 1, 62 ± 1
- C#C/C(N)=C1\C(=O)[C@H](S)[C@@H]1C → C[C@@H]1C2=C(OC=C=C2N)[C@@H]1S: +18 ± 1, 23 ± 1
- C/C(=N/C=S)C(=C=C=N)CF → CC1=C(CF)C(=C=N)SC=N1: -30 ± 1, 19 ± 2
- C=C([O-])c1ccccc1 → [O-]C1=C2C=CC(C=C2)C1: +64 ± 1, 89 ± 1
- CC/C(C#CC#N)=C/C(C)N → CCC1=CC(C)[NH2+]C(C#N)=[C-]1: +32 ± 1, 34 ± 1